Calculated barriers (gas phase, no zero-point energy; closed-shell steps only; machine-learned potential)

reaction, barrier (kJ/mol)
CC(=O)SN=O -> CC(=O)ON=S | 89 ± 2
CC(=O)SN=O -> CC(=O)[N+]([O-])=S | 131 ± 2
CC(=O)SN=O -> C=C=O.ON=S | 180 ± 2
CC(=O)SN=O -> CN=O.O=C=S | 222 ± 2
CC(=O)SN=O -> C=C(O)SN=O | 292 ± 2
COC(C)(F)C(C)(C)C(=N)O -> COC(C)(F)C(C)(C)C(N)=O | 148 ± 3
COC(C)(F)C(C)(C)C(=N)O -> COC(C)(F)C(C)(C)C#N.O | 259 ± 3
COC(C)(F)C(C)(C)C(=N)O -> C=C(F)C(C)(C)C(=N)O.CO | 328 ± 3
COC(C)(F)C(C)(C)C(=N)O -> COC(C)(F)C(C)(C)N=C=O.[H][H] | 428 ± 3
COC(C)(F)C(C)(C)C(=N)O -> COC(C)(F)C(C)(C)O.[C-]#[NH+] | 491 ± 3
C/C=C\SP -> C=CC.P=S | 218 ± 8
C/C=C\SP -> C=CC=S.P | 247 ± 2
CC[C@](C)(S)[C@@H](N)NC -> CCC(C)(S)C=N.CN | 201 ± 3
CC[C@](C)(S)[C@@H](N)NC -> C=C(CC)C(N)NC.S | 267 ± 3
CC[C@](C)(S)[C@@H](N)NC -> CC.CNC(N)C(C)=S | 321 ± 3
CNC1=CCCCO1 -> C=C.C=CC(=O)NC | 200 ± 2
CNC1=CCCCO1 -> C=CCCC(=O)NC | 266 ± 2
CNC1=CCCCO1 -> C[N-]C1=CCCC[OH+]1 | 268 ± 2
CNC1=CCCCO1 -> C=COC(C=C)NC | 378 ± 2
CS/N=C/C(C)=O -> CSN=C=C(C)O | 279 ± 2
CS/N=C/C(C)=O -> C=C(O)/C=N/SC | 294 ± 2